Computed reactions and barriers (gas phase, electronic energies; closed-shell steps only; from a machine-learned potential)

C1[C@@H]2C(=[CH2:1])[C@@H:2]2[CH2:3][NH:4]1>>C(C1C([CH3:1])=[CH:2]1)[N:4]=[CH2:3]
broken C2–C3, N4–H5; formed C1–H5
activation energy 2.68 ± 0.02 eV, energy change 1.13 ± 0.02 eV

C=[C:1]1[C@@H:2]2CNC[C@H:3]12>>C=[CH:1][C:3]1=[CH:2]CNC1
broken C1–C2, C3–H4; formed C1–H4
activation energy 3.18 ± 0.02 eV, energy change -0.81 ± 0.02 eV

C1NC[C@H:3]2[C@@H]1[C:2]2=[CH2:1]>>C1NC[CH2:3]C1[C:2]#[CH:1]
broken C1–H4, C2–C3; formed C3–H4
activation energy 3.53 ± 0.09 eV, energy change -0.05 ± 0.02 eV

C=C1[C@H]2C[NH:1][CH2:2][C@@H:3]12>>C=C1C(C[N:1]=[CH2:2])[CH2:3]1
broken N1–H4, C2–C3; formed C3–H4
activation energy 4.45 ± 0.02 eV, energy change 0.65 ± 0.02 eV